Calculated reactions, lowest barriers found (electronic energies, gas phase; reactants and products apart; closed-shell steps only)

From CC1(OP)CS1.O=CSC1=NC1
- C=C(N=[PH2]OC1(C)CS1)SC=O: barrier 160 ± 9 kJ/mol   energy change -190 ± 4 kJ/mol
- CC1(OPOCSC2=NC2)CS1: barrier 200 ± 4 kJ/mol   energy change -117 ± 4 kJ/mol
- CC1(OPNC[C]SC=O)CS1: barrier 207 ± 9 kJ/mol   energy change 21 ± 4 kJ/mol
From C#CC(=C=O)C(C)(CO)OC
- C#CC1=C(O)OCC1(C)OC: barrier 173 ± 2 kJ/mol   energy change -61 ± 2 kJ/mol
- C=C=C=C=O.CO/C(C)=C/O: barrier 248 ± 2 kJ/mol   energy change 114 ± 2 kJ/mol
- C=C1OCC(C)(OC)C1=C=O: barrier 250 ± 2 kJ/mol   energy change -119 ± 2 kJ/mol
- C=C=C1C(=O)COC1(C)CO: barrier 266 ± 9 kJ/mol   energy change -113 ± 2 kJ/mol
- C=C=C1C(=O)OCC1(C)OC: barrier 270 ± 2 kJ/mol   energy change -137 ± 2 kJ/mol
From CCC#CF.NC(O)C(O)=S
- CC/C(=C\F)S/C(O)=C(\N)O: barrier 143 ± 3 kJ/mol   energy change -168 ± 3 kJ/mol
- CC/C=C(\F)OC(N)C(O)=S: barrier 204 ± 3 kJ/mol   energy change -179 ± 3 kJ/mol
From CC1OC=NCO1
- C=NC=O.CC=O: barrier 144 ± 2 kJ/mol   energy change 98 ± 2 kJ/mol
- [C-]#[N+]COC(C)O: barrier 312 ± 2 kJ/mol   energy change 87 ± 2 kJ/mol
- C=CO/C=N\CO: barrier 323 ± 2 kJ/mol   energy change 97 ± 2 kJ/mol
- C=NCOC(C)=O: barrier 324 ± 2 kJ/mol   energy change -10 ± 2 kJ/mol
From C1=NOC1.CPC1CO1
- CP([C@H]1CON1)[C@H]1CO1: barrier 177 ± 3 kJ/mol   energy change -70 ± 3 kJ/mol
From C=C=CC(C)SC
- C=C/C=C/C.C=S: barrier 164 ± 2 kJ/mol   energy change 53 ± 2 kJ/mol
- C#CC.C=CSC: barrier 258 ± 2 kJ/mol   energy change 100 ± 2 kJ/mol
- C=C[C@H]1C[C@H]1SC: barrier 260 ± 9 kJ/mol   energy change -16 ± 2 kJ/mol
- C=C=C=CC.CS: barrier 337 ± 2 kJ/mol   energy change 130 ± 2 kJ/mol
From C/N=C1/CC=C=CC1C
- C#CCC/C(C=C)=N/C: barrier 200 ± 3 kJ/mol   energy change -24 ± 3 kJ/mol
- C/N=C1/CC=C2CC21C: barrier 228 ± 9 kJ/mol   energy change 22 ± 3 kJ/mol
- CNC1=CC=C=CC1C: barrier 251 ± 3 kJ/mol   energy change -2 ± 3 kJ/mol
- C/N=C1/C[C@H]2C=C[C@@H]1C2: barrier 354 ± 3 kJ/mol   energy change -181 ± 3 kJ/mol
- C=N[C@]12CC=C[C@H]1[C@H]2C: barrier 408 ± 10 kJ/mol   energy change -114 ± 3 kJ/mol
From N#C/C(S)=C1/O[SiH2]OS1
- N#CC(=S)C(=S)[OH+][SiH2][O-]: barrier 203 ± 3 kJ/mol   energy change 190 ± 3 kJ/mol
- N#CC1(S)O[SiH2]OC1=S: barrier 246 ± 9 kJ/mol   energy change -38 ± 3 kJ/mol
- N#CC(S)C(=S)O[SiH]=O: barrier 272 ± 9 kJ/mol   energy change 23 ± 3 kJ/mol
- N=C1S/C1=C1\O[SiH2]OS1: barrier 275 ± 9 kJ/mol   energy change 114 ± 3 kJ/mol
- [O-][SiH2]OC1=[S+]N=CC1=S: barrier 303 ± 9 kJ/mol   energy change 102 ± 3 kJ/mol
From C=C1PN2SC12C
- C=C1P[N+]([S-])=C1C: barrier 106 ± 9 kJ/mol   energy change -43 ± 2 kJ/mol
- C=C1P=NC1(C)S: barrier 181 ± 2 kJ/mol   energy change -49 ± 2 kJ/mol
- C=C1PN=C(C)S1: barrier 192 ± 9 kJ/mol   energy change -177 ± 2 kJ/mol
- C=C1P=[NH+]C1(C)[S-]: barrier 199 ± 2 kJ/mol   energy change 17 ± 9 kJ/mol
- C=C1PSN=C1C: barrier 213 ± 2 kJ/mol   energy change -164 ± 2 kJ/mol
- C=C1C(C)N2SP12: barrier 265 ± 2 kJ/mol   energy change -66 ± 2 kJ/mol
- CC12C3=[PH]1N2SC3: barrier 273 ± 9 kJ/mol   energy change 272 ± 9 kJ/mol
From CCC(N)(C(N)=S)N(C)C
- CCC(N)(C(=N)S)N(C)C: barrier 183 ± 3 kJ/mol   energy change 57 ± 3 kJ/mol
- CCC(=N)N(C)C.NC=S: barrier 230 ± 3 kJ/mol   energy change 62 ± 3 kJ/mol
- C/C=C(/C(N)=S)N(C)C.N: barrier 305 ± 3 kJ/mol   energy change 73 ± 3 kJ/mol
From C=C=C=CC(Cl)N=C
- C#CC(=C)C/N=C\Cl: barrier 113 ± 2 kJ/mol   energy change -51 ± 2 kJ/mol
- Cl[C@H]1[C@H]2C#CCCN12: barrier 183 ± 2 kJ/mol   energy change 110 ± 2 kJ/mol
From C=N/C(O)=C\O.CCSCCO
- C/N=C(/O)[C@H](O)[C@@H](C)SCCO: barrier 203 ± 4 kJ/mol   energy change -139 ± 4 kJ/mol